Calculated reactions and barriers (gas phase, no zero-point energy; relative to separate molecules; machine-learned potential, ±2 kJ/mol)

C1=[CH:3]C[CH:4]=C1.COC/[CH:1]=[CH:2]/C(=O)OC>>COC[C@@H:1]1[C@@H:2](C(=O)OC)[C@H:4]2C=C[C@@H:3]1C2
formed C1-C3, C2-C4
reaction energy -117 kJ/mol   activation energy 57 kJ/mol

C1=C[CH:4]=[CH:3]C1.COC/[CH:1]=C/C(OC)=[O:2]>>COC[C@@H:1]1C=C(OC)[O:2][C@H:3]2CC=C[C@@H:4]12
formed C1-C4, O2-C3
reaction energy -25 kJ/mol   activation energy 143 kJ/mol

C1=[CH:2]C[CH:3]=C1.COC/[CH:1]=C/C(=O)OC>>COC/[C:1](=C/C(=O)OC)[CH:2]1C=C[CH2:3]C1
broken C1-H4; formed C1-C2, H4-C3
reaction energy -80 kJ/mol   activation energy 168 kJ/mol

C(=[CH2:3])[OH:4].COC(=O)/[CH:2]=[CH:1]/P(C)C>>COC(=O)[CH2:2][CH:1](P(C)C)[CH2:3]C=[O:4]
broken O4-H5; formed C1-C3, C2-H5
reaction energy -125 kJ/mol   activation energy 98 kJ/mol